Addition, calculated barrier and reaction energy (gas phase, no zero-point energy; relative to separate molecules; closed-shell steps only)

barrier, reaction energy in eV
C=CO.O/C=C/F | O=CCC(O)CF | 1.34 ± 0.02 | -1.67 ± 0.02
O/C=C\O.OO | OCC(O)OO | 1.76 ± 0.01 | -0.99 ± 0.01
C[Si](C)(C)/C=C\O.S | C[Si](C)(C)CC(O)S | 1.67 ± 0.02 | -0.77 ± 0.02
Nc1ccccc1.O/C=C\F | NC1=CC[C@@H]([C@H](F)C=O)C=C1 | 2.10 ± 0.03 | 0.09 ± 0.03
C#C/C=C\O.C#[N+][O-] | C#C/C=C\O/C=N\O | 1.36 ± 0.02 | -0.87 ± 0.02
Br.O/C=C\Br | OCC(Br)Br | 1.99 ± 0.02 | -0.61 ± 0.02
CO/C=C/O.c1cc[nH]c1 | CO[C@@H](C=O)[C@H]1CC=CN1 | 1.36 ± 0.03 | -0.46 ± 0.03
CC(=O)O.CC/C=C/O | CC(O)(O)CC/C=C/O | 3.65 ± 0.02 | 0.11 ± 0.02
C#[N+][O-].N#C/C=C/O | N#C/C=C/O/C=N\O | 1.31 ± 0.03 | -1.01 ± 0.02
O/C=C/CO.O=CO | OC/C=C/OC(O)O | 1.75 ± 0.01 | 0.03 ± 0.01